Calculated reaction energies (gas phase, no zero-point energy; products apart)

Reactant: CSSCCl
Product: CSCSCl
Reaction energy: 7.6 ± 0.4 kcal/mol

Reactant: CSSCCl
Product: C=S.CSCl
Reaction energy: 33.9 ± 0.3 kcal/mol

Reactant: CSSCCl
Product: C=S.C=S.Cl
Reaction energy: 52.1 ± 0.4 kcal/mol

Reactant: CSSCCl
Product: C.S=S=CCl
Reaction energy: 29.5 ± 0.4 kcal/mol

Reactant: CSSCCl
Product: CS.S=CCl
Reaction energy: 26.9 ± 0.4 kcal/mol

Reactant: CSSCCl
Product: C=S.SCCl
Reaction energy: 33.4 ± 0.4 kcal/mol

Reactant: NCSSCc1ccc(F)cc1
Product: C=N.Fc1ccc(CSS)cc1
Reaction energy: 24.6 ± 0.8 kcal/mol

Reactant: NCSSCc1ccc(F)cc1
Product: Fc1ccc(C=S)cc1.NCS
Reaction energy: 25.0 ± 0.8 kcal/mol

Reactant: NCSSCc1ccc(F)cc1
Product: NCSSCC1=CCC(F)=C=C1
Reaction energy: 77.3 ± 0.9 kcal/mol